Computed activation energies (gas phase, no zero-point energy; relative to separate molecules; closed-shell steps only; from a machine-learned potential)

From C=CC(C=O)O/C=C\F
* O=C/C=C/CC(F)C=O, activation energy 28.8 ± 0.6 kcal/mol  ([3,3] sigmatropic shift)
* C=C/C=C/OC(F)C=O, activation energy 33.1 ± 0.6 kcal/mol  ([3,3] sigmatropic shift)
* C=C/C=C\OC(F)C=O, activation energy 41.0 ± 2.1 kcal/mol  ([3,3] sigmatropic shift)
* C/C=C/C=O.O=C=CF, activation energy 49.6 ± 0.6 kcal/mol
* C=C/C(=C\O)O/C=C\F, activation energy 71.5 ± 0.6 kcal/mol  ([1,3] hydrogen shift)

* * *

From C[C@H]1NC[C@]1(C)Br
* Br.CC1=C(C)NC1, activation energy 51.3 ± 0.5 kcal/mol  (loss of hydrogen bromide)
* Br.CC1=CNC1C, activation energy 52.1 ± 0.5 kcal/mol  (loss of hydrogen bromide)
* Br.C=C1CNC1C, activation energy 56.4 ± 0.5 kcal/mol  (loss of hydrogen bromide)
* CC1(C)CNC1Br, activation energy 64.7 ± 0.6 kcal/mol
* C=CC(C)(Br)CN, activation energy 70.0 ± 0.5 kcal/mol

* * *

From C/C=C1/COP1.N#CC#CCl
* C[C@H]1N=C=C=C(Cl)[C@]12COP2, activation energy 32.3 ± 0.8 kcal/mol  ([4+2] cycloaddition)

* * *

From CCC(N)C(C)=O
* C/C(O)=C/N.C=C, activation energy 59.7 ± 0.5 kcal/mol  (loss of ethylene)
* CC[C@H]1N[C@@]1(C)O, activation energy 64.8 ± 0.5 kcal/mol
* C/C=C/C(C)=O.N, activation energy 68.7 ± 0.5 kcal/mol  (loss of ammonia)
* C=C(O)C(N)CC, activation energy 68.8 ± 0.5 kcal/mol  ([1,3] hydrogen shift)
* C.CCC=N.[C-]#[O+], activation energy 83.1 ± 0.6 kcal/mol